Computed reactions, easiest found (electronic energies, gas phase; closed-shell steps only)

{
 "reactant": "FC(F)c1ccc([SiH3])s1",
 "reactions_kj_mol": [
  {
   "product": "FC(F)C1C=CC(=[SiH2])S1",
   "barrier": 336,
   "reaction_energy": 138,
   "error": 3,
   "type": "[1,5] hydrogen shift"
  },
  {
   "product": "FC(F)C1=CC=C[SiH2]S1",
   "barrier": 405,
   "reaction_energy": -19,
   "error": 3
  },
  {
   "product": "FC(F)=C1C=CC([SiH3])S1",
   "barrier": 413,
   "reaction_energy": 104,
   "error": 3,
   "type": "[1,5] hydrogen shift"
  },
  {
   "product": "FC(F)C1=[S+]C([SiH2-])=CC1",
   "barrier": 428,
   "reaction_energy": 278,
   "error": 9,
   "type": "[1,4] hydrogen shift"
  },
  {
   "product": "FC(F)C=C=CC([SiH3])=S",
   "barrier": 465,
   "reaction_energy": 211,
   "error": 3
  }
 ]
}